Calculated reactions, lowest barriers found (gas phase, electronic energies; products apart; ±3 kJ/mol)

reactant: CC#CCC(N)([SiH3])C#N
product: C=C=CC.N#CC(=N)[SiH3]
barrier: 206 kJ/mol
reaction energy: 109 kJ/mol

reactant: CC#CCC(N)([SiH3])C#N
product: C=C=C(C)N=C=C(N)[SiH3]
barrier: 208 kJ/mol
reaction energy: 119 kJ/mol

reactant: CC#CCC(N)([SiH3])C#N
product: CC#CCC(=N)[SiH3].[C-]#[NH+]
barrier: 223 kJ/mol
reaction energy: 164 kJ/mol

reactant: CC#CCC(N)([SiH3])C#N
product: C=C=CC.N#CC(N)=[SiH2]
barrier: 266 kJ/mol
reaction energy: 172 kJ/mol

reactant: CC#CCC(N)([SiH3])C#N
product: CC1=CCC([SiH3])(C#N)N1
barrier: 315 kJ/mol
reaction energy: -112 kJ/mol